Lowest calculated barriers found (electronic energies, gas phase; products apart; machine-learned potential)

OC1=NCC=NC1

| product | barrier (kcal/mol) | reaction energy (kcal/mol) |
|---|---|---|
| O=C1CN=CCN1 | 35.2 ± 0.5 | -7.9 ± 0.5 |
| OC12CN1CC=N2 | 56.6 ± 0.5 | 27.1 ± 0.5 |
| C#N.C=NC(=C)O | 61.0 ± 0.5 | 36.0 ± 0.5 |
| O[C@@H]1C=N[C@@H]2CN12 | 79.4 ± 0.5 | 30.7 ± 0.5 |
| C/N=C\CN=C=O | 87.0 ± 0.5 | 9.1 ± 0.5 |

---

CC1=C[C@@H]2[C@@H](Br)N12

| product | barrier (kcal/mol) | reaction energy (kcal/mol) |
|---|---|---|
| CC1=N[C@H]2[C@H](Br)[C@@H]12 | 21.7 ± 0.5 | -7.9 ± 0.5 |
| CC1=NC(Br)C=C1 | 27.5 ± 2.1 | -53.8 ± 0.5 |
| CC1C=CC(Br)=N1 | 64.4 ± 0.6 | -53.0 ± 0.5 |